Computed activation energies (electronic energies, gas phase; relative to separate molecules; machine-learned potential, ±0.04 eV)

reactant: F.O=C1C=CC(=O)C(C2CC2)=C1
product: O=C1C=CC(O)(F)C=C1C1CC1
barrier: 1.57 eV

reactant: F.O=C1C=CC(=O)C(C2CC2)=C1
product: O=C1C=CC(=O)C(F)(C2CC2)C1
barrier: 2.11 eV

reactant: F.O=C1C=CC(=O)C(C2CC2)=C1
product: O=C1CC(F)C(=O)C=C1C1CC1
barrier: 2.29 eV

reactant: F.O=C1C=CC(=O)C(C2CC2)=C1
product: O=C1C=C(C2CC2)C(=O)C(F)C1
barrier: 2.30 eV

reactant: F.O=C1C=CC(=O)C(C2CC2)=C1
product: O=C1C=CC(=O)[C@H](C2CC2)[C@H]1F
barrier: 2.46 eV

reactant: F.O=C1C=CC(=O)C(C2CC2)=C1
product: O=C1C=CC(O)=C(C2CC2)C1F
barrier: 2.95 eV